Loss of chloromethane: 4 computed examples (gas phase, electronic energies; products apart; closed-shell steps only; from a machine-learned potential, ±0.6 kcal/mol)

(reaction energy; kcal/mol)
CCC(C)(C)C(=O)Cl | CCC(C)=C=O.CCl | 37.9
C=CC(Cl)(OC)OCC | C=CC(=O)OCC.CCl | -13.2
C[C@H]1CC[C@]1(O)CCl | CC1CCC1=O.CCl | 13.3
C=C(CCl)CC(C)(C)F | C#CCC(C)(C)F.CCl | 36.6